Isomers by computed energy, kcal/mol (electronic energies, gas phase; best shapes found; machine-learned potential, ±0.6 kcal/mol)

isomer,energy
C[C@H](N)[C@H](S)CC=O,0
C[C@@H]1NOCC[C@H]1S,29
C=C[C@@H](S)[C@H](C)NO,44